Lowest calculated barriers found (electronic energies, gas phase; relative to separate molecules; products apart, ions in contact; closed-shell steps only; machine-learned potential)

From F[C@]12COC[Si@H]1[C@H]2[SiH3]

| product | reaction energy (kcal/mol) | barrier (kcal/mol) |
|---|---|---|
| F.[SiH3]C1=C2COC[SiH]12 | 30.1 ± 0.6 | 69.5 ± 0.6 |
| C[C@]1(F)[C@@H]2[SiH2]OC[Si@@H]21 | -48.9 ± 0.6 | 70.2 ± 0.6 |

From C=C=C(N)/C=C(/F)[SiH3]

| product | reaction energy (kcal/mol) | barrier (kcal/mol) |
|---|---|---|
| C=C1C(N)=CC1(F)[SiH3] | -10.2 ± 0.6 | 22.6 ± 0.6 |

From CC=C=CC(C)(C)C(C)=S

| product | reaction energy (kcal/mol) | barrier (kcal/mol) |
|---|---|---|
| C=C1SC(/C=C\C)C1(C)C | -13.2 ± 0.7 | 48.3 ± 2.1 |
| C=C1SC(/C=C/C)C1(C)C | -14.6 ± 0.7 | 49.1 ± 2.1 |

From CCC(C)(/C=C\Cl)CO

| product | reaction energy (kcal/mol) | barrier (kcal/mol) |
|---|---|---|
| C=O.CC/C(C)=C\CCl | 15.5 ± 0.6 | 46.3 ± 0.6 |
| C=O.CC/C(C)=C/CCl | 15.6 ± 0.6 | 47.5 ± 0.6 |
| C/C(=C/CCl)CO.C=C | 23.3 ± 0.6 | 61.5 ± 0.6 |
| CC[C@]1(CO)C[C@H]1CCl | 1.3 ± 0.6 | 86.9 ± 2.1 |

From CC(Cl)/C(C#N)=N/S

| product | reaction energy (kcal/mol) | barrier (kcal/mol) |
|---|---|---|
| CC(Cl)c1[c-][nH+]sn1 | 19.5 ± 0.6 | 37.6 ± 0.6 |
| CC(Cl)/C(C#N)=[NH+]/[S-] | 7.3 ± 0.6 | 51.0 ± 0.6 |
| C=C/C(C#N)=N/S.Cl | 15.9 ± 0.6 | 58.0 ± 0.6 |
| C/C(Cl)=C(/C#N)NS | 7.5 ± 0.6 | 67.1 ± 0.6 |
| N#C/C(CCCl)=N\S | 1.9 ± 0.6 | 80.1 ± 0.6 |
| C=CCl.N=C=C=NS | 72.1 ± 0.6 | 81.9 ± 0.6 |

From N=CC1(Cl)CO1

| product | reaction energy (kcal/mol) | barrier (kcal/mol) |
|---|---|---|
| C=[O+][C-](Cl)C=N | 34.5 ± 2.0 | 47.0 ± 2.0 |
| N=CC(=O)CCl | -22.3 ± 0.4 | 49.3 ± 0.5 |
| N=CC(Cl)C=O | -18.6 ± 0.4 | 51.7 ± 2.0 |
| Cl[C@H]1N[C@@]12CO2 | 23.4 ± 0.4 | 62.3 ± 0.4 |
| N=C=C(Cl)CO | -1.0 ± 0.4 | 81.1 ± 0.5 |

From COOC(C)(Cl)CN=N

| product | reaction energy (kcal/mol) | barrier (kcal/mol) |
|---|---|---|
| C=[N+]=N.CC(=O)Cl.C[O-] | 22.5 ± 2.1 | 46.1 ± 2.1 |
| C=C(Cl)OOC.C=NN | 27.6 ± 0.6 | 55.7 ± 0.6 |
| CC(Cl)(CN=N)OCO | -59.2 ± 0.6 | 62.4 ± 0.7 |

From C=CN(C(=C)CN)C(=N)O

| product | reaction energy (kcal/mol) | barrier (kcal/mol) |
|---|---|---|
| C=C(CN)/[N+](=C/C)C(=N)[O-] | 9.2 ± 0.7 | 29.0 ± 0.7 |
| C=C/N=C(/C)CN.N=C=O | 1.4 ± 0.7 | 30.3 ± 0.7 |
| C=C(CN)/N=C/C.N#CO | 23.2 ± 0.7 | 53.2 ± 0.7 |
| C=CN(C#N)C(=C)CN.O | 16.9 ± 0.7 | 69.2 ± 0.7 |
| C#CCN.C/C=N/C(=N)O | 31.4 ± 0.7 | 77.5 ± 0.7 |

From C=C=C(CN)C(C)O

| product | reaction energy (kcal/mol) | barrier (kcal/mol) |
|---|---|---|
| CC#CCN.CC=O | 14.4 ± 0.6 | 44.7 ± 0.6 |
| C=CO.CC#CCN | 23.7 ± 0.6 | 58.9 ± 0.6 |
| C=C=C(C=C)CN.O | 14.6 ± 0.6 | 69.1 ± 0.6 |
| C#C/C(=C\C)CN.O | 12.2 ± 0.6 | 71.9 ± 0.6 |
| C=C[C@]1(CN)O[C@@H]1C | -1.9 ± 0.6 | 72.4 ± 0.6 |
| C=C=CCN.CC=O | 16.9 ± 0.6 | 84.5 ± 0.6 |

From O=CCC1(O)C=CC1

| product | reaction energy (kcal/mol) | barrier (kcal/mol) |
|---|---|---|
| C=C/C=C(/O)CC=O | -11.5 ± 0.3 | 30.5 ± 0.3 |
| O[C@H]1C[C@@]2(O)C=C[C@@H]12 | 15.3 ± 0.3 | 56.6 ± 0.4 |
| O.O=C/C=C1/C=CC1 | 10.5 ± 0.3 | 61.7 ± 0.3 |
| C=C=O.OC1=CCC1 | 20.1 ± 0.3 | 69.8 ± 0.3 |
| C=CCC(=O)CC=O | -16.8 ± 0.3 | 73.6 ± 0.3 |
| O[C@@]12C=CO[C@@H](C1)C2 | -4.4 ± 0.3 | 74.3 ± 0.3 |
| O=CC[C@]12CC[C@H]1O2 | 11.3 ± 0.3 | 78.4 ± 0.3 |

From C/C=C(F)\C=C(\C)F

| product | reaction energy (kcal/mol) | barrier (kcal/mol) |
|---|---|---|
| C=C/C(F)=C\C(C)F | 1.8 ± 0.6 | 42.3 ± 0.6 |
| C/C(F)=C/C1(F)CC1 | 11.0 ± 0.6 | 74.1 ± 0.6 |

From C=CC(=O)S.O=NCCOP

| product | reaction energy (kcal/mol) | barrier (kcal/mol) |
|---|---|---|
| CC(POCCN=O)C(=O)S | -28.8 ± 0.8 | 24.0 ± 0.8 |
| CC(O/N=C/COP)C(=O)S | -33.0 ± 0.8 | 31.1 ± 0.8 |
| C/C=C(/S)OPOCCN=O | -23.4 ± 0.8 | 33.8 ± 0.8 |